Computed reactions, easiest found (electronic energies, gas phase; products apart; machine-learned potential)

C=C1C2SCN12
  C=C1C=[S+]C[N-]1   barrier 9 ± 1 kcal/mol, energy change -10 ± 2 kcal/mol
  C=C1C=N1.C=S   barrier 50 ± 2 kcal/mol, energy change +26 ± 1 kcal/mol
  C=C1C=NCS1   barrier 60 ± 1 kcal/mol, energy change -55 ± 1 kcal/mol